Computed barriers and reaction energies (gas phase, electronic energies; relative to separate molecules; products apart, ions in contact; closed-shell steps only; machine-learned potential)

C/N=N\[O:1][O:2]C.C1C[SiH2:4][S:3]1 → CN=[N+]=[O:1].C[O:2][SiH2:4]CC[S-:3] (exchange): broken O1–O2, S3–Si4; formed O2–Si4; ΔE = -28.3 ± 2.1 kcal/mol   Ea = 22.4 ± 2.1 kcal/mol

CC(/C=[CH:1]/C=[OH+])=[CH2:2] → CC1=C[CH:1](C=[OH+])[CH2:2]1 (ring closure (ring of 4)): formed C1–C2; ΔE = +21.7 ± 0.3 kcal/mol   Ea = 45.8 ± 0.3 kcal/mol

CS[C@H:1]1C(C)=[CH:4][C@@H](Cl)C[CH2:3][O:2]1 → CS/[CH:1]=C(\C)[CH2:4]C(Cl)C[CH:3]=[O:2] (rearrangement): broken C1–O2, C3–H5; formed C4–H5; ΔE = -2.7 ± 0.8 kcal/mol   Ea = 53.6 ± 0.8 kcal/mol

CS[C@@H]1OC[CH2:1][C@H:2]([Cl:3])C=C1C → CSC1OC[CH:1]=[CH:2]C=C1C.[ClH:3] (loss of hydrogen chloride): broken C1–H4, C2–Cl3; formed Cl3–H4; ΔE = +15.4 ± 0.8 kcal/mol   Ea = 55.7 ± 0.8 kcal/mol

CS[C@H:1]1C(C)=C[C@@H:3](Cl)CC[O:2]1 → CS/[CH:1]=C(C)\C=[C:3](\Cl)CC[OH:2] (rearrangement): broken C1–O2, C3–H4; formed O2–H4; ΔE = +7.1 ± 0.8 kcal/mol   Ea = 74.4 ± 0.8 kcal/mol

CC1=C[C@@H](Cl)CC[O:4][C@H:3]1[S:2][CH3:1] → C/C(=C/C(Cl)CC[O:4][CH3:1])[CH:3]=[S:2] (rearrangement): broken C1–S2, C3–O4; formed C1–O4; ΔE = +15.7 ± 0.8 kcal/mol   Ea = 79.1 ± 0.8 kcal/mol

BrC1=NO[C:3]2=[C:4]1S2.CC[C:1]1=C([CH3:2])ON1C → CC[C@@:1]1([C@:3]23ON=C(Br)[C@H:4]2S3)C(=[CH2:2])ON1C (addition): broken C2–H5; formed C1–C3, H5–C4; ΔE = -83.9 ± 1.1 kcal/mol   Ea = -3.7 ± 1.1 kcal/mol

BrC1=NO[C:3]2=[C:4]1S2.CN1O[C:2](C)=C1[CH2:1]C → CN1O[C@@:2](C)([C@:4]23S[C@H:3]2ON=C3Br)/C1=[CH:1]/C (addition): broken C1–H5; formed C2–C4, H5–C3; ΔE = -84.6 ± 1.1 kcal/mol   Ea = -0.7 ± 1.1 kcal/mol

CCN(N=C(C)C)C([OH:1])=[S:2] → CCN(N=C(C)C)C(=[O:1])[SH:2] ([1,3] hydrogen shift): broken O1–H3; formed S2–H3; ΔE = -1.3 ± 0.7 kcal/mol   Ea = 26.4 ± 0.7 kcal/mol

CC(C)=N[N:3](C(O)=[S:4])[CH2:2][CH3:1] → CC(C)=N/[N:3]=C(\O)[SH:4].[CH2:1]=[CH2:2] (loss of ethylene): broken C1–H5, C2–N3; formed S4–H5; ΔE = +27.7 ± 0.7 kcal/mol   Ea = 52.8 ± 0.7 kcal/mol

CC(C)=N[N:3](C(O)=[S:4])[CH2:2][CH3:1] → CC(C)=N/[N:3]=C(/O)[SH:4].[CH2:1]=[CH2:2] (loss of ethylene): broken C1–H5, C2–N3; formed S4–H5; ΔE = +28.2 ± 0.7 kcal/mol   Ea = 60.0 ± 0.7 kcal/mol

CCN(C(O)=S)[N:1]=C(C)[CH3:2] → CCN(C(O)=S)[NH:1]C(C)=[CH2:2] ([1,3] hydrogen shift): broken C2–H3; formed N1–H3; ΔE = +6.8 ± 0.7 kcal/mol   Ea = 64.7 ± 0.7 kcal/mol

C[C:4](C)=N[N:3](C(O)=S)[CH2:2][CH3:1] → C[CH:4](C)/N=[N:3]/C(O)=S.[CH2:1]=[CH2:2] (loss of ethylene): broken C1–H5, C2–N3; formed C4–H5; ΔE = +39.2 ± 0.7 kcal/mol   Ea = 67.9 ± 0.7 kcal/mol

CC[N:1](C(O)=[S:5])[N:2]=[C:3](C)[CH3:4] → CC/[N:1]=C(\O)[S:5]/[C:3](C)=[N:2]\[CH3:4] (rearrangement): broken N1–N2, C3–C4; formed N2–C4, C3–S5; ΔE = +3.1 ± 0.7 kcal/mol   Ea = 78.2 ± 0.7 kcal/mol

C=C1O[C@H](F)N[O:1][C@@:2]1(C)C=O → C=C(OC(F)[NH+]=[O:1])/[C:2](C)=C\[O-] (ring opening): broken O1–C2; ΔE = +39.2 ± 2.1 kcal/mol   Ea = 43.6 ± 2.1 kcal/mol

C=C1[C@](C)(C=O)O[NH:3][C@@H:2](F)[O:1]1 → C=C(C(C)(C=O)O/[N:3]=[CH:2]\F)[OH:1] (rearrangement): broken O1–C2, N3–H4; formed O1–H4; ΔE = +6.3 ± 0.8 kcal/mol   Ea = 54.4 ± 0.8 kcal/mol

C[C@@]1(C=O)O[NH:4][C@@H:3](F)[O:2]C1=[CH2:1] → CC(C=O)(O/[N:4]=[CH:3]\F)C([CH3:1])=[O:2] (rearrangement): broken O2–C3, N4–H5; formed C1–H5; ΔE = -4.3 ± 0.8 kcal/mol   Ea = 54.4 ± 0.8 kcal/mol

NC[C:3]1=[CH:4]N1N.P/N=C1C([OH:1])=[CH:2]\1 → NC[C@:3]1([C@@H:2]2C(=[O:1])/C2=N\P)N(N)[CH2:4]1 (addition): broken O1–H5; formed C2–C3, H5–C4; ΔE = -59.8 ± 0.8 kcal/mol   Ea = 15.9 ± 0.9 kcal/mol

FC1=CS[C@@H:1]2[O:2][C@@H:3]2[S:4]1 → F/C(=C/[S+]=[CH:1]\[CH:3]=[O:2])[S-:4] (rearrangement): broken C1–O2, C3–S4; ΔE = +3.4 ± 0.6 kcal/mol   Ea = 19.8 ± 0.6 kcal/mol

FC1=C[S:1][C@@H:2]2[O:3][C@@H:4]2S1 → FC1=C[S:1][CH:4]([CH:2]=[O:3])S1 (rearrangement): broken S1–C2, O3–C4; formed S1–C4; ΔE = -18.5 ± 0.6 kcal/mol   Ea = 26.9 ± 0.6 kcal/mol

FC1=[CH:1]S[C@@H:2]2[O:3][C@@H:4]2[S:5]1 → FC([C@@H:1]1S[C@@H:2]1[CH:4]=[O:3])=[S:5] (rearrangement): broken C2–O3, C4–S5; formed C1–C2; ΔE = -15.4 ± 0.6 kcal/mol   Ea = 42.5 ± 0.6 kcal/mol

F[C:1]1=C[S:2][C@@H:3]2[O:4][C@@H:5]2S1 → F[C@:1]1(C=[S:2])S[C@H:5]1[CH:3]=[O:4] (rearrangement): broken S2–C3, O4–C5; formed C1–C5; ΔE = -6.1 ± 0.6 kcal/mol   Ea = 47.7 ± 0.6 kcal/mol